Calculated start, saddle point and product (electronic energies, gas phase; from a machine-learned potential, ±1.7 kJ/mol)

COCC(=O)CC(=O)CO → COCC1(O)CC(=O)CO1

Reactant (Å):
O -1.832 0.133 0.439
C -0.921 -0.435 -0.133
C 0.377 -0.788 0.561
C 0.918 0.424 1.302
O 1.773 1.125 0.814
C -1.090 -0.863 -1.585
O 0.098 -0.904 -2.320
C 0.612 0.394 -2.576
C 0.344 0.739 2.675
O -0.763 -0.042 3.040
H 1.114 -1.123 -0.162
H 0.148 -1.581 1.275
H -1.836 -0.202 -2.037
H -1.491 -1.878 -1.569
H 1.458 0.269 -3.244
H -0.144 1.018 -3.060
H 0.949 0.883 -1.659
H 1.135 0.546 3.398
H 0.135 1.811 2.696
H -1.449 0.124 2.385

Transition state (Å), 165 kJ/mol above it:
O -0.833 1.293 -0.298
C -0.231 0.169 0.021
C 1.236 0.230 0.357
C 1.372 0.723 1.789
O 2.372 1.163 2.285
C -0.739 -1.127 -0.578
O -0.080 -1.378 -1.797
C -0.545 -0.559 -2.861
C 0.061 0.546 2.547
O -0.946 0.201 1.608
H 1.744 0.918 -0.313
H 1.711 -0.749 0.286
H -1.823 -1.052 -0.709
H -0.506 -1.961 0.083
H -0.017 -0.885 -3.751
H -1.620 -0.692 -3.004
H -0.346 0.497 -2.676
H 0.173 -0.257 3.276
H -0.191 1.467 3.069
H -1.247 1.109 0.907

Product (Å), at -17 kJ/mol:
O -0.618 1.279 -0.097
C -0.204 -0.003 0.319
C 1.309 0.047 0.408
C 1.528 0.571 1.813
O 2.542 1.013 2.281
C -0.770 -1.118 -0.546
O -0.175 -1.186 -1.816
C -0.705 -0.278 -2.765
C 0.197 0.445 2.540
O -0.655 -0.254 1.642
H 1.764 0.690 -0.338
H 1.733 -0.953 0.325
H -1.858 -0.995 -0.622
H -0.565 -2.064 -0.050
H -0.252 -0.532 -3.720
H -1.790 -0.393 -2.844
H -0.473 0.756 -2.512
H 0.295 -0.128 3.458
H -0.186 1.441 2.770
H -1.575 1.315 -0.003

Bond lengths, start to saddle to product (Å; atoms in order): O10–H20 0.96, 1.19, 2.45; O1–H20 1.98, 1.29, 0.96; C2–O10 3.20, 1.74, 1.42